[R]c1cc(=O)cco1 (retro-[4+2] cycloaddition): calculated barriers for 32 substituents R (gas phase, electronic energies; products apart; closed-shell steps only; lowest routes found)

R = bromo: O=c1ccoc(Br)c1 → C#CBr.O=C=CC=O

| R | barrier (kJ/mol) | reaction energy (kJ/mol) |
|---|---|---|
| 2-hydroxyethyl | 333 ± 2 | +243 ± 2 |
| difluoromethyl | 339 ± 3 | +249 ± 3 |
| 4-pyridyl | 334 ± 4 | +241 ± 4 |
| 4-cyanophenyl | 327 ± 4 | +240 ± 4 |
| chloro | 365 ± 2 | +262 ± 2 |
| dimethylamino | 303 ± 3 | +278 ± 3 |
| ethyl | 329 ± 2 | +248 ± 2 |
| aminomethyl | 328 ± 3 | +249 ± 3 |
| acetyl | 354 ± 2 | +249 ± 2 |
| methylsulfonyl | 339 ± 3 | +249 ± 3 |
| 2-furyl | 329 ± 2 | +249 ± 2 |
| methylthio | 298 ± 3 | +244 ± 3 |
| trifluoromethyl | 354 ± 3 | +250 ± 3 |
| allyl | 334 ± 2 | +246 ± 2 |
| fluoromethyl | 338 ± 3 | +248 ± 3 |
| methoxymethyl | 335 ± 2 | +247 ± 2 |
| cyanomethyl | 336 ± 3 | +248 ± 3 |
| 4-fluorophenyl | 353 ± 4 | +242 ± 4 |
| phenyl | 322 ± 2 | +243 ± 2 |
| vinyl | 331 ± 2 | +249 ± 2 |
| hydroxymethyl | 316 ± 2 | +249 ± 2 |
| 2-oxopropyl | 327 ± 2 | +245 ± 2 |
| bromo | 354 ± 2 | +258 ± 2 |
| fluoro | 394 ± 2 | +318 ± 2 |
| trifluoromethoxy | 370 ± 4 | +291 ± 4 |
| dimethylphosphino | 300 ± 3 | +224 ± 3 |
| cyano | 332 ± 3 | +224 ± 3 |
| methylsulfinyl | 334 ± 3 | +253 ± 3 |
| carboxy | 366 ± 2 | +249 ± 2 |
| oxiranyl | 333 ± 2 | +250 ± 2 |
| chloromethyl | 339 ± 3 | +249 ± 3 |
| methoxycarbonyl | 362 ± 2 | +250 ± 2 |